Isomers, calculated energies in kcal/mol (electronic energies, gas phase; best shapes found; ±0.6 kcal/mol)

C=C1OC(C)C(C)(C)[SiH2]1  0.0
C/C=C(\C)CCC(=O)[SiH3]  9.3
C=C([SiH3])OC(C)C(=C)C  20.0
CC1OC(=[SiH2])CC1(C)C  20.7

CC[C@H]1C(C(C)C)=[NH+][Si@H]1[O-]  0.0
CC/C(=[SiH]/O)C(=N)C(C)C  17.1
CCC1(C(=N)C(C)C)O[SiH2]1  33.9
CCC1=C(C(C)C)NO[SiH2]1  40.1

N[C@@H]1CSC[C@@H](Cl)C1  0.0
C[C@]1(Cl)C[C@H](N)CS1  2.1
C/C(Cl)=C/C(N)CS  19.5
C=C(Cl)CC(N)CS  20.4

CCC(=S)C(N)N  0.0
C/C=C(/S)C(N)N  4.0
NC(N)C1(S)CC1  9.2
CC[C@]1(S)N[C@H]1N  14.0

CCC(CCl)OC(C)=O  0.0
C[C@H]1OCC[C@H](CCl)O1  18.8
CC(O)OCC/C=C/Cl  30.5
C=C[C@H](CCl)O[C@@H](C)O  30.6
ClCC1CCOCCO1  31.1
CC(O)OC/C=C/CCl  31.2
C=COCCC(O)CCl  34.0

C=C(S)/C(F)=C(\C)N  0.0
C=C(S)/C(F)=C(/C)N  0.9
CC1(N)CC(S)=C1F  8.3
CC1=C(F)C(N)(S)C1  9.6
CC(C)(N)C(F)=C=S  14.2

CCCC(=N)C/C(C)=C\Br  0.0
CCC/C(N)=C/C(C)=C\Br  0.6
CCCC1=NC(C)(CBr)C1  3.5
CCC[C@H]1N[C@@H]1/C(C)=C\Br  17.5

CCC1(C)CN=C(C)O1  0.0
CC/C(C)=C\NC(C)=O  0.3
C/C=C(\C)CNC(C)=O  2.5
C=C(CC)CNC(C)=O  4.0
C=C(CC)C/N=C(/C)O  17.8
CCC1(C)CN1C(C)=O  18.6
C=C=NCC(C)(O)CC  34.1

C=C1NCNC1N  0.0
C=C(C=N)NCN  1.9
C=NC(N)C(C)=N  4.5
C=NC(N)C(=C)N  7.6
C=NC(=C)C(N)N  10.6

O=C1N[C@H]2CO[C@]1(F)C2  0.0
CC1(F)OC=CN=C1O  4.7
CC1(F)OCC=NC1=O  7.3
C[C@]1(F)OC[C@H]1N=C=O  8.2
C[C@]1(F)OC[C@@H]1N=C=O  9.2
CC(=O)C(=O)/N=C\CF  15.0
O[C@]12C[C@@]1(F)OCC=N2  41.2